[1,5] hydrogen shift, calculated (gas phase, electronic energies; closed-shell steps only; ±0.6 kcal/mol)

reaction energy, barrier in kcal/mol
- C/N=C(\C=S)N(C)C → C=N/C(=C\S)N(C)C: 2.3, 29.7
- C/C=C(C)/C(C)=N/C=N → C=C(/N=C\N)/C(C)=C/C: -0.8, 30.8
- CC1=C(C=O)C(F)C=C1 → CC1=CC=C(F)C1C=O: 1.4, 34.9
- C#CC1=C(CC)CCN1C → C=C=C1/C(=C/C)CCN1C: -0.7, 46.5
- CON(C)CC#CN → CO[NH+](C)CC#C[NH-]: 39.9, 57.4
- C/N=C1\C=C(C)CO1 → CNc1cc(C)co1: -3.6, 87.5
- C/N=C(S)\C=C(\C)[SiH3] → CN/C(S)=C\C(C)=[SiH2]: 21.5, 42.5
- C=CN([SiH3])C(=N)N → C/C=[N+](/[SiH3])C(=N)[NH-]: 38.9, 49.8
- CC1CN=C(C#N)C(=O)C1 → CC1C=NC(C#N)=C(O)C1: -0.2, 75.6